Loss of bromomethane, calculated barrier and reaction energy (electronic energies, gas phase; products apart; closed-shell steps only; ±2 kJ/mol)

barrier, reaction energy in kJ/mol
CO[C@@H](C)[C@](C)(N)CBr | CBr.COC(C)C(C)=N | 408 | +72
O=C/N=C(/Cl)OCBr | CBr.O=C=NC(=O)Cl | 270 | -77
CP(C)(=O)CBr | C=[P+](C)[O-].CBr | 398 | +185
CC[C@@H](C)[C@H](O)CBr | CBr.CCC(C)C=O | 388 | +63
CO[C@@H](C)[C@](C)(N)CBr | C=C(N)C(C)OC.CBr | 357 | +82